Calculated reactions, lowest barriers found (gas phase, electronic energies; closed-shell steps only)

Reactions of C=C1CC(C)C1(C)C

| product | barrier (kJ/mol) | reaction energy (kJ/mol) | kind |
|---|---|---|---|
| C=CC(C)(C)C(=C)C | 249 ± 8 | -6 ± 1 |  |
| C#CC(C)(C)C(C)C | 407 ± 1 | 41 ± 1 |  |